Isomers, calculated energies in kcal/mol (gas phase, electronic energies; best shapes found; from a machine-learned potential)

CC#CC1CC(=S)/C1=C\C  0.0
C=C[C@]12C(=S)C[C@H]1/C2=C\C  6.8 ± 0.7
CC=C=C1CC=C=C(C)S1  15.0 ± 0.7
CC1=[S+][C-]2C[C@H]3[C@@]14[C@@H](C)[C@]234  75.2 ± 2.2